Isomers, calculated energies in kJ/mol (gas phase, electronic energies; best shapes found; machine-learned potential)

O=C(Br)SC(O)CO < O=C(Br)OCC(O)S < O=C(SBr)C(O)CO < OCC(O)OC(=S)Br < OC[C@@H]1O[C@](O)(Br)S1
0, 8 ± 2, 17 ± 2, 69 ± 2, 95 ± 2

---

C=C(C)COC(F)(Br)C[SiH3] < C=C[C@@H](C)O[C@](F)(Br)C[SiH3] < C/C=C(\C)OC(F)(Br)C[SiH3] < CC1(OC(F)(Br)C[SiH3])CC1
0, 4 ± 3, 5 ± 3, 28 ± 3

---

CC(O)(C=O)OCO < OC(O)C1COCO1 < C=C(OCO)C(O)O < C[C@@]1(OCO)O[C@H]1O
0, 11 ± 1, 39 ± 1, 71 ± 1

---

CC[C@@H](N)C[C@@H](N)S < CC[C@@H](N)[C@@H](N)CS < CC[C@@H](N)C[C@@H]([NH3+])[S-]
0, 3 ± 2, 86 ± 2

---

CC1=NCCC=C1 < C=C/C=C(/C)N=C < C=CC1CN=C1C < C=C=C/C(C)=N\C < C=NC1(C)C=CC1
0, 93 ± 2, 110 ± 2, 141 ± 2, 147 ± 2

---

C=C1C[C@@H](C)C[C@@H]1F < C=C(C)C/C(C)=C/F < C=C(C)C(F)/C=C/C < C=CCC(F)C(=C)C
0, 60 ± 2, 63 ± 2, 69 ± 2

---

ClC1=CSCC1 < ClC1C=CCS1 < C/C=C(/Cl)C=S < C=CC(Cl)C=S < S=CC1(Cl)CC1
0, 2 ± 2, 64 ± 2, 87 ± 2, 98 ± 2

---

C[C@@H]1CCCC[C@@]12S[C@H]2C < CC1=C(C(C)S)CCCC1 < C[C@]1(S)[C@H]2CCCC[C@]21C
0, 9 ± 3, 54 ± 3

---

CCC(N)(C#N)C(C)=O < C=C(O)C(N)(C#N)CC < CC[C@@]1(C#N)N[C@@]1(C)O < CC(=O)C1(N)[C]NCC1
0, 38 ± 3, 71 ± 3, 146 ± 3

---

CCO/C=C/C(=N)CSCC < CCOC1C=C(CSCC)N1 < CCO[C@@H]1[C@H]2[C@H](CSCC)N21
0, 89 ± 3, 160 ± 3